Calculated start, saddle point and product (gas phase, no zero-point energy; from a machine-learned potential, ±0.02 eV)

O=NCC#CO → C=C=C(O)N=O ([1,3] shift of a group)

Reactant (Å):
O -1.665 -0.017 -2.344
N -1.661 0.031 -1.143
C -0.616 -0.870 -0.537
C 0.203 -0.109 0.391
C 0.858 0.576 1.128
O 1.546 1.264 2.007
H -1.182 -1.638 -0.005
H -0.040 -1.326 -1.342
H 2.120 1.884 1.548

Transition state (Å), 1.20 eV above it:
O -0.788 1.271 -1.840
N -1.097 0.831 -0.823
C -0.555 -1.526 -0.309
C 0.257 -0.672 0.376
C 0.595 0.463 0.766
O 1.268 1.273 1.562
H -1.427 -1.949 0.169
H -0.249 -1.936 -1.260
H 1.561 2.039 1.060

Product (Å), at -0.73 eV:
O -0.126 2.558 -0.712
N -0.588 1.423 -0.745
C -0.640 -1.961 0.016
C -0.198 -0.739 0.044
C 0.206 0.521 0.025
O 1.282 1.009 0.653
H -1.345 -2.319 0.755
H -0.310 -2.652 -0.749
H 1.285 1.954 0.414

Bond lengths, start to saddle to product (Å; atoms in order): N2–C3 1.51, 2.47, 3.47; N2–C5 3.44, 2.35, 1.43


C=C(O)C#CC(=C)OCN → C=C(O)C#CC(C)=O.C=N

Reactant (Å):
C -1.424 0.987 -3.913
C -0.895 0.005 -3.180
O -0.631 -1.214 -3.741
C -0.578 0.142 -1.794
C -0.300 0.201 -0.618
C 0.009 0.289 0.777
C 0.443 1.437 1.322
O -0.205 -0.895 1.408
C 0.134 -0.944 2.805
N 1.526 -1.005 3.097
H -1.650 0.827 -4.956
H -1.632 1.940 -3.457
H -0.255 -1.785 -3.067
H 0.552 2.297 0.685
H 0.669 1.545 2.371
H -0.347 -1.853 3.153
H -0.315 -0.086 3.303
H 2.022 -0.197 2.754
H 1.946 -1.831 2.696

Transition state (Å), 1.64 eV above it:
C -1.411 0.842 -3.851
C -0.787 -0.038 -3.064
O -0.260 -1.187 -3.590
C -0.626 0.145 -1.654
C -0.476 0.261 -0.458
C -0.368 0.482 0.980
C 0.650 1.339 1.437
O -1.084 -0.214 1.747
C 0.355 -1.214 3.055
N 1.502 -0.881 2.541
H -1.514 0.649 -4.907
H -1.816 1.744 -3.426
H 0.114 -1.706 -2.875
H 1.194 1.928 0.711
H 0.504 1.781 2.417
H -0.092 -2.180 2.871
H -0.070 -0.586 3.821
H 1.429 0.232 2.057
H 1.824 -1.533 1.833

Product (Å), at 0.17 eV:
C -0.478 0.651 -3.725
C -0.849 -0.164 -2.731
O -1.393 -1.390 -3.003
C -0.730 0.184 -1.352
C -0.688 0.395 -0.159
C -0.695 0.743 1.254
C 0.147 1.920 1.646
O -1.374 0.116 2.038
C 0.937 -2.004 2.361
N 1.609 -1.112 1.752
H -0.616 0.358 -4.753
H -0.044 1.609 -3.494
H -1.610 -1.821 -2.173
H -0.185 2.812 1.114
H 0.071 2.071 2.718
H 1.325 -2.995 2.598
H -0.079 -1.773 2.663
H 1.180 1.722 1.368
H 2.538 -1.465 1.525

Changing bonds at start, saddle and product (Å; atoms numbered as listed): O8–C9 1.44, 2.19, 3.15; N10–H18 1.01, 1.22, 2.89; C7–H18 2.69, 1.49, 1.09


C=C1COC(F)=C1O → O=C(F)C(O)=C1CC1 ([1,5] shift of a group)

Reactant (Å):
C 0.217 0.028 -1.917
C -0.071 0.120 -0.615
C -1.176 0.932 0.026
O -1.020 0.784 1.463
C -0.008 -0.088 1.610
F 0.277 -0.389 2.858
C 0.591 -0.524 0.495
O 1.632 -1.382 0.338
H -0.349 0.577 -2.655
H 1.027 -0.600 -2.254
H -1.114 1.993 -0.203
H -2.164 0.556 -0.232
H 1.963 -1.636 1.202

Transition state (Å), 1.81 eV above it:
C 0.338 0.205 -1.903
C 0.023 0.157 -0.554
C -1.233 0.825 -0.384
O -1.014 0.740 1.803
C -0.074 -0.052 1.720
F 0.559 -0.430 2.851
C 0.485 -0.551 0.537
O 1.562 -1.397 0.467
H 0.025 1.058 -2.486
H 0.819 -0.622 -2.406
H -1.372 1.840 -0.733
H -2.112 0.245 -0.158
H 1.800 -1.651 1.361

Product (Å), at -0.08 eV:
C -0.144 0.124 -1.873
C -0.049 0.051 -0.419
C -1.266 0.637 -0.965
O -0.978 0.446 2.280
C 0.058 -0.041 1.992
F 0.914 -0.469 2.967
C 0.639 -0.290 0.659
O 1.871 -0.868 0.582
H 0.468 0.853 -2.384
H -0.316 -0.796 -2.414
H -1.397 1.706 -0.875
H -2.175 0.056 -0.909
H 2.179 -1.043 1.474

Bond lengths, start to saddle to product (Å; atoms in order): C3–O4 1.45, 2.20, 3.26; C1–C3 2.56, 2.27, 1.53